Computed reactions and their energies (gas phase, electronic energies; products apart; machine-learned potential, ±0.6 kcal/mol)

Reactant: CC#CN(Cl)C(F)OC
Product: COC(F)N=C=C(C)Cl
Reaction energy: -37.1 kcal/mol

Reactant: CC#CN(Cl)C(F)OC
Product: C=C=C=NC(F)OC.Cl
Reaction energy: -8.3 kcal/mol